Lowest calculated barriers found (gas phase, no zero-point energy; products apart; closed-shell steps only)

product, barrier, reaction energy (kJ/mol)

Reactions of O=C1CC(=O)N(Oc2ccccc2)C(=O)N1
O=C1CC(O)=NC(=O)N1Oc1ccccc1	197 ± 5	54 ± 5
O=C1CC(=O)N(Oc2ccccc2)C(O)=N1	205 ± 5	80 ± 5
O=C=NC(=O)CC(=O)NOc1ccccc1	361 ± 5	79 ± 5

Reactions of CCCC(O)COS(C)(=O)=O
CCCC1COS(C)(=O)(O)O1	202 ± 3	173 ± 3
C=C(O)CCC.CS(=O)(=O)O	249 ± 3	49 ± 3
C=S(=O)(O)OCC(O)CCC	287 ± 3	206 ± 3
CCC/C=C/OS(C)(=O)=O.O	316 ± 3	64 ± 3
CC/C=C/COS(C)(=O)=O.O	322 ± 3	63 ± 3
CCCC=O.COS(C)(=O)=O	406 ± 3	72 ± 3
CCCC(O)C=O.C[SH](=O)=O	417 ± 3	119 ± 3

Reactions of CC(O)COS(=O)(=O)O
CC(O)CO.O=S(=O)=O	165 ± 3	119 ± 3
CC(O)C[OH+]S(=O)(=O)[O-]	170 ± 3	53 ± 3
CC1COS(=O)(O)(O)O1	205 ± 3	181 ± 3
C/C=C/OS(=O)(=O)O.O	313 ± 3	69 ± 3
C=CCOS(=O)(=O)O.O	313 ± 3	75 ± 3
CC=O.COS(=O)(=O)O	412 ± 3	72 ± 3

Reactions of CC1=C(C(F)=S)N1
CC1=NC/1=C(/F)S	97 ± 2	-34 ± 2
CC(=C=N)C(F)=S	134 ± 2	-194 ± 2
CC1=C=C(F)SN1	137 ± 9	-83 ± 2
C=C1N/C1=C(\F)S	141 ± 2	-1 ± 2

Reactions of N[SiH](N)/C=C/OC[SiH3]
C[SiH2]O/C=C/[SiH](N)N	267 ± 2	-189 ± 2
C=COC[SiH3].N=[SiH]N	295 ± 2	215 ± 2

Reactions of CC#CC(F)(OC)C1=CC1
C=C=C1C2(CC2)C1(F)OC	189 ± 3	-6 ± 3
C=O.CC=C=C(F)C1=CC1	218 ± 3	65 ± 3
CC#CC(OC)=C1C=C1.F	258 ± 3	80 ± 3

Reactions of CC[C@@H](C)C[C@@H](CCl)[C@@H](C)Cl
C/C=C(/CCl)CC(C)CC.Cl	245 ± 3	79 ± 3
C=C(C[C@H](C)CC)[C@@H](C)Cl.Cl	265 ± 3	79 ± 3

Reactions of C=C(C)N1C=CCC1
CC1(C)C2C=CCN21	256 ± 2	45 ± 2
C[C@@]12C[C@H]3CCN1[C@H]32	302 ± 2	71 ± 2
C1=NCCC1.C=C=C	318 ± 2	141 ± 2
C1=CCN=C1.C=CC	322 ± 3	69 ± 2